Calculated barriers (electronic energies, gas phase; relative to the pair in contact; machine-learned potential, ±0.5 kcal/mol)

ClC1=CCC1.[OH-]

| product | barrier (kcal/mol) | kind |
|---|---|---|
| ClC1=[C-]CC1.O | 2 | hydrogen transfer between molecules |
| ClC1=CC[CH-]1.O | 5 | hydrogen transfer between molecules |
| ClC1=C[CH-]C1.O | 6 | hydrogen transfer between molecules |

COC(=O)C1=CCC1.[OH-]

| product | barrier (kcal/mol) | kind |
|---|---|---|
| COC(=O)C1=[C-]CC1.O | 2 | hydrogen transfer between molecules |
| C=C/C(CO)=C(\[O-])OC | 32 |  |

C=CC1=CCC1.[OH-]

| product | barrier (kcal/mol) | kind |
|---|---|---|
| C=CC1=[C-]CC1.O | 5 | hydrogen transfer between molecules |
| O.[CH-]=CC1=CCC1 | 7 | hydrogen transfer between molecules |
| C=C[C-]1C=CC1.O | 7 | hydrogen transfer between molecules |
| C=[C-]C1=CCC1.O | 7 | hydrogen transfer between molecules |
| [CH2-]/C=C1/CCC1O | 9 | addition |
| C=CC1(O)[CH-]CC1 | 16 | addition |

CC(=O)C1=CCC1.[OH-]

| product | barrier (kcal/mol) | kind |
|---|---|---|
| C=C([O-])C1=CCC1.O | 1 | hydrogen transfer between molecules |
| CC(=O)C1=CC[CH-]1.O | 9 | hydrogen transfer between molecules |
| CC([O-])=C=CCCO | 37 |  |
| [CH2-]/C(=C\CO)C(C)=O | 38 |  |

C=[NH2+].COCC1=CCC1

| product | barrier (kcal/mol) | kind |
|---|---|---|
| COCC1=CCC1C[NH3+] | 17 | addition |
| COCC1(C[NH3+])C=CC1 | 21 | addition |
| COCC1(C=[NH2+])CCC1 | 27 | addition |

C1=C(c2ccco2)CC1.C=[NH2+]

| product | barrier (kcal/mol) | kind |
|---|---|---|
| C[NH2+]C1CC=C1c1ccco1 | 24 | addition |

C=[NH2+].CC1=CCC1

| product | barrier (kcal/mol) | kind |
|---|---|---|
| CC1(C[NH3+])C=CC1 | 12 | addition |
| CC1(C=[NH2+])CCC1 | 18 | addition |
| C=[NH+][C@H]1CC[C@@H]1C | 33 | addition |

C=[NH2+].NC1=CCC1

| product | barrier (kcal/mol) | kind |
|---|---|---|
| C=N.[NH3+]C1=CCC1 | 1 | hydrogen transfer between molecules |
| C=N.[NH2+]=C1CCC1 | 5 | hydrogen transfer between molecules |

BrC1=CCC1.C[O-]

| product | barrier (kcal/mol) | kind |
|---|---|---|
| BrC1=[C-]CC1.CO | 2 | hydrogen transfer between molecules |
| BrC1=CC[CH-]1.CO | 6 | hydrogen transfer between molecules |
| BrC1=C[CH-]C1.CO | 7 | hydrogen transfer between molecules |
| COC1=CCC1.[Br-] | 11 | substitution at carbon |
| C=C=CCOC.[Br-] | 28 |  |

C#CC1=CCC1.C[O-]

| product | barrier (kcal/mol) | kind |
|---|---|---|
| C#CC1=[C-]CC1.CO | 4 | hydrogen transfer between molecules |
| [CH-]=C(OC)C1=CCC1 | 7 | addition |
| C#CC1(OC)[CH-]CC1 | 15 | addition |

CC(=O)OC1=CCC1.C[O-]

| product | barrier (kcal/mol) | kind |
|---|---|---|
| CC(=O)OC1=[C-]CC1.CO | 3 | hydrogen transfer between molecules |
| [CH2-]/C(=C\COC)OC(C)=O | 33 |  |
| COCC/C=[C-]/OC(C)=O | 34 |  |

C[O-].ClCC1=CCC1

| product | barrier (kcal/mol) | kind |
|---|---|---|
| CO.ClCC1=[C-]CC1 | 7 | hydrogen transfer between molecules |
| COCC/C=[C-]/CCl | 38 |  |